Calculated reactions, lowest barriers found (gas phase, no zero-point energy; reactants and products apart; closed-shell steps only; ±0.8 kcal/mol)

Reactant: CCc1ccc(P(C)(C)=O)o1
Product: CCC1C=CC2(CP2(C)=O)O1
Barrier: 79.7 kcal/mol
Reaction energy: 41.4 kcal/mol

Reactant: CCc1ccc(P(C)(C)=O)o1
Product: C.C=[P+]([O-])c1ccc(CC)o1
Barrier: 96.9 kcal/mol
Reaction energy: 43.1 kcal/mol

Reactant: C1=CCC=C1.COC(=O)CCF
Product: COC(=O)[C@H](CF)[C@H]1C=CCC1
Barrier: 48.1 kcal/mol
Reaction energy: -19.1 kcal/mol

Reactant: C1=CCC=C1.COC(=O)CCF
Product: COC(=O)C[C@H](F)[C@H]1C=CCC1
Barrier: 54.8 kcal/mol
Reaction energy: -22.7 kcal/mol

Reactant: C1=CCC=C1.COC(=O)CCF
Product: COC(=O)C[C@H](F)[C@@H]1C=CCC1
Barrier: 58.6 kcal/mol
Reaction energy: -22.5 kcal/mol

Reactant: BC/C(=C/C)C(=C)CC
Product: CCC1=C(CC)CBC1
Barrier: 58.2 kcal/mol
Reaction energy: -27.1 kcal/mol

Reactant: BC/C(=C/C)C(=C)CC
Product: BCC1(C(=C)CC)CC1
Barrier: 68.7 kcal/mol
Reaction energy: 10.1 kcal/mol